Calculated reaction path (gas phase, no zero-point energy; ±3 kJ/mol)

C=C(C)C1=NC(C)CCC1=N → C=C(C)C1=C(N)CCC(C)=N1 ([1,5] hydrogen shift)

Reactant (Å):
C -2.5 -0.9 -1.6
C -2.0 -0.4 -0.5
C -2.9 0.2 0.6
C -0.6 -0.4 -0.2
N -0.2 0.2 0.9
C 1.3 0.3 1.1
C 1.5 1.2 2.3
C 1.9 0.8 -0.1
C 1.7 -0.2 -1.3
C 0.4 -1.0 -1.1
N 0.2 -2.2 -1.6
H -3.6 -0.8 -1.8
H -1.9 -1.3 -2.4
H -4.0 0.1 0.3
H -2.7 1.2 0.8
H -2.8 -0.4 1.5
H 1.6 -0.7 1.4
H 1.0 0.8 3.2
H 1.2 2.2 2.1
H 2.6 1.2 2.6
H 3.0 0.9 0.1
H 1.5 1.7 -0.4
H 2.5 -1.0 -1.3
H 1.7 0.3 -2.2
H 1.0 -2.5 -2.1

Transition state (Å), 251 kJ/mol above it:
C -2.5 -0.8 -1.7
C -2.1 -0.2 -0.6
C -3.0 0.3 0.5
C -0.7 -0.2 -0.3
N -0.2 0.4 0.7
C 1.2 0.3 1.0
C 1.6 0.6 2.4
C 2.0 0.8 -0.2
C 1.5 0.1 -1.5
C 0.4 -0.8 -1.1
N 0.8 -1.9 -0.3
H -3.6 -0.9 -1.9
H -1.8 -1.1 -2.5
H -4.1 0.2 0.1
H -2.8 1.4 0.7
H -2.9 -0.2 1.4
H 1.1 -1.3 0.6
H 0.9 0.1 3.1
H 1.6 1.6 2.6
H 2.6 0.2 2.6
H 3.1 0.6 0.0
H 1.9 1.8 -0.3
H 2.3 -0.4 -2.0
H 1.1 0.9 -2.2
H 1.7 -2.2 -0.7

Product (Å), at -19 kJ/mol:
C -2.5 -1.5 -0.8
C -1.8 -1.0 0.1
C -2.2 -1.0 1.6
C -0.5 -0.3 -0.2
N -0.3 0.9 0.6
C 0.9 1.4 0.7
C 1.1 2.7 1.4
C 2.1 0.8 0.0
C 1.7 0.1 -1.3
C 0.4 -0.7 -1.1
N 0.3 -1.8 -1.9
H -3.4 -2.0 -0.6
H -2.3 -1.4 -1.9
H -3.1 -1.5 1.7
H -2.3 -0.0 2.0
H -1.4 -1.5 2.2
H -0.5 -2.4 -1.7
H 0.1 3.0 1.9
H 1.4 3.5 0.8
H 1.9 2.6 2.2
H 2.5 0.0 0.7
H 2.9 1.5 -0.1
H 2.5 -0.6 -1.6
H 1.5 0.8 -2.1
H 1.1 -2.3 -2.1

Changing bonds at start, saddle and product (Å; atoms numbered as listed): C6-H17 1.10, 1.64, 4.70; N11-H17 3.55, 1.17, 1.01


C=C/N=C\N=O → C1=NOC2CN12

Reactant (Å):
C -1.7 -0.3 -0.4
C -0.6 0.4 -0.5
N 0.7 -0.2 -0.8
C 1.5 -0.3 0.1
N 1.4 -0.1 1.6
O 0.7 0.8 1.8
H -1.7 -1.4 -0.5
H -2.7 0.2 -0.3
H -0.6 1.5 -0.5
H 2.5 -0.8 -0.2

Transition state (Å), 74 kJ/mol above it:
C -1.6 -0.2 -0.2
C -0.4 0.5 -0.4
N 0.7 -0.2 -0.9
C 1.6 -0.4 -0.0
N 1.2 -0.1 1.3
O 0.2 0.6 1.3
H -1.6 -1.3 -0.3
H -2.5 0.3 0.3
H -0.5 1.6 -0.5
H 2.5 -0.9 -0.2

Product (Å), at -80 kJ/mol:
C -1.1 -0.5 -0.4
C -0.5 0.8 -0.2
N 0.4 -0.2 -0.7
C 1.2 -0.5 0.4
N 1.0 0.3 1.4
O 0.0 1.2 1.1
H -1.7 -0.7 -1.2
H -1.2 -1.1 0.5
H -0.7 1.7 -0.8
H 2.0 -1.2 0.4

Bond lengths, start to saddle to product (Å; atoms in order): C1-N3 2.41, 2.41, 1.51; C2-O6 2.68, 1.80, 1.40


CC(C)(C)/C(CF)=C(/N)[SiH3] → C=C(C(=N)[SiH3])C(C)(C)C.F (loss of hydrogen fluoride)

Reactant (Å):
C -2.1 -0.7 0.0
C -0.8 -0.3 0.7
C -1.1 0.7 1.8
C -0.1 -1.5 1.2
C -0.0 0.5 -0.4
C -0.6 1.8 -0.9
F 0.1 2.9 -0.4
C 1.2 0.2 -0.9
N 1.8 1.1 -1.8
Si 2.2 -1.4 -0.8
H -2.8 -1.2 0.8
H -1.9 -1.4 -0.8
H -2.7 0.1 -0.4
H -1.7 1.6 1.5
H -1.7 0.1 2.6
H -0.2 1.0 2.3
H 0.8 -1.2 1.7
H 0.1 -2.2 0.4
H -0.8 -1.9 2.0
H -1.6 1.9 -0.5
H -0.5 1.9 -1.9
H 1.7 2.1 -1.5
H 2.8 0.9 -2.0
H 1.5 -2.6 -1.2
H 3.3 -1.1 -1.8
H 2.8 -1.6 0.5

Transition state (Å), 110 kJ/mol above it:
C -2.3 -0.7 0.2
C -0.9 -0.3 0.6
C -1.0 0.7 1.8
C -0.1 -1.5 1.2
C -0.1 0.4 -0.5
C -0.7 1.5 -1.1
F 0.4 3.1 -0.6
C 1.2 0.2 -0.9
N 1.9 1.2 -1.3
Si 2.2 -1.4 -0.9
H -2.8 -1.2 1.0
H -2.2 -1.5 -0.6
H -2.9 0.1 -0.2
H -1.6 1.6 1.4
H -1.6 0.3 2.6
H -0.1 1.1 2.1
H 0.8 -1.2 1.6
H 0.0 -2.3 0.5
H -0.7 -1.9 2.0
H -1.7 1.9 -0.9
H -0.3 1.8 -2.1
H 1.4 2.2 -1.1
H 2.8 1.2 -1.7
H 1.5 -2.6 -1.4
H 3.3 -1.1 -1.8
H 2.8 -1.7 0.4

Product (Å), at -12 kJ/mol:
C -2.4 -0.4 0.5
C -0.9 -0.3 0.6
C -0.6 0.8 1.7
C -0.3 -1.6 1.1
C -0.2 0.2 -0.7
C -0.9 0.5 -1.8
F 0.5 3.6 -0.0
C 1.2 0.2 -0.8
N 1.8 1.4 -0.6
Si 2.3 -1.3 -1.2
H -2.8 -0.7 1.4
H -2.6 -1.2 -0.2
H -2.9 0.5 0.2
H -1.0 1.8 1.4
H -1.0 0.5 2.6
H 0.5 1.0 1.8
H 0.8 -1.5 1.3
H -0.4 -2.4 0.4
H -0.7 -1.9 2.0
H -2.0 0.4 -1.8
H -0.4 0.8 -2.7
H 1.0 2.8 -0.3
H 2.8 1.4 -0.7
H 1.5 -2.3 -1.9
H 3.4 -0.8 -2.0
H 2.9 -1.8 0.1

Changing bonds at start, saddle and product (Å; atoms numbered as listed): C6-F7 1.41, 2.01, 3.88; N9-H22 1.01, 1.09, 1.70; F7-H22 2.14, 1.42, 0.95